Isomers by computed energy, eV (gas phase, no zero-point energy; best shapes found; ±0.02 eV)

| isomer | energy |
|---|---|
| OCC(O)/C=C/c1ccc(F)cc1 | 0.00 |
| O[C@@H]1CO[C@H]1Cc1ccc(F)cc1 | 0.52 |
| OC/C=C/C=C1/C=CC(F)=CC1O | 1.25 |

| isomer | energy |
|---|---|
| C/C(=C\S)C(=S)[SiH2]N | 0.00 |
| C/C(C=S)=C(/S)[SiH2]N | 0.03 |
| CC1=C([SiH2]N)SC1S | 0.11 |
| CC(C=S)C(=S)[SiH2]N | 0.32 |